Isomers, calculated energies in kJ/mol (electronic energies, gas phase; best shapes found; from a machine-learned potential, ±1.9 kJ/mol)

C=C1COC(C(C)=O)=C1O  0
C=C1CO/C(=C(\C)O)C1=O  5
C=C1COC(C(C)=O)C1=O  13
CC(=O)C(=O)C(O)=C1CC1  98
C=C=C(O)C1=C(C)OCO1  177

CC(N)/C=C/CO  0
C[C@H](N)[C@H]1CCO1  24
C[C@@H]1[NH2+][C@H]1CC[O-]  281
CC([NH3+])[C-]1CCO1  327

N=C(F)NCCl  0
N/C(Cl)=N/CF  24
C=NC(N)(F)Cl  53
NC1(F)CN1Cl  214

COCCN(N)C(C)=N  0
C=C(N)N(N)CCOC  42
COCCN1NC1(C)N  76
C=C([NH-])[NH+](N)CCOC  169
[CH-]=C([NH3+])N(N)CCOC  319